Calculated reactions (electronic energies, gas phase; closed-shell steps only; machine-learned potential)

reaction, barrier (kJ/mol)
C=CN1CNC(=S)C1O>>C/C=N/CNC(=S)C=O  159 ± 3
C=CN1CNC(=S)C1O>>C=CN1CN[C@@]2(S)O[C@@H]12  189 ± 3
CCC(O)CC(C)(C)P>>CC/C=C/C(C)(C)P.O  285 ± 3
CCC(O)CC(C)(C)P>>C/C=C/CC(C)(C)P.O  292 ± 3
CCC(O)CC(C)(C)P>>CC(C)=P.CCC(C)O  363 ± 9
CCC(O)CC(C)(C)P>>CC(C)(C)P.CCC=O  365 ± 3
CCC(O)CC(C)(C)P>>CC.CC(C)(P)CC=O  373 ± 3
CCC(O)CC(C)(C)P>>CC(O)CCC(C)(C)P  409 ± 3
C=C(F)CC(=C)Cl>>F[C@@]12CC[C@]1(Cl)C2  267 ± 9
C=C(F)CC(=C)Cl>>C=C=CC(=C)F.Cl  303 ± 2
C=C(F)CC(=C)Cl>>C#CCC(=C)F.Cl  307 ± 2
C=C(F)CC(=C)Cl>>C=C=CC(=C)Cl.F  310 ± 2
C=C(F)CC(=C)Cl>>C#CCC(=C)Cl.F  316 ± 2
C=C(F)CC(=C)Cl>>C=C(Cl)/C=C(/C)F  324 ± 2
C=C(F)CC(=C)Cl>>C#CCl.C=C(C)F  325 ± 2
C=C(F)CC(=C)Cl>>C=C(Cl)/C=C(\C)F  345 ± 2
C=C(F)CC(=C)Cl>>C#CF.C=C(C)Cl  353 ± 2
CCC1COCCCO1>>C=CCOCC(O)CC  296 ± 2
CCC1COCCCO1>>C=CCOC(CC)CO  300 ± 2
CCC1COCCCO1>>CC/C=C/OCCCO  316 ± 2
CCC1COCCCO1>>CCCCOCCC=O  417 ± 2
CCC1COCCCO1>>CCCC1OCCCO1  431 ± 2
CCC1COCCCO1>>CCCOCC(=O)CC  455 ± 8